Isomers by computed energy, kcal/mol (gas phase, no zero-point energy; best shapes found; machine-learned potential, ±0.7 kcal/mol)

CC1=COC(SC=O)CC1  0
C=C1CCC(SC=O)OC1  6
C[C@@]12CC[C@H]3O[C@@H]1O[C@@H]2S3  7
C=C1CC[C@H]2O[C@@H]1OCS2  11